Calculated barriers for different R in [R]C1CO1 with hydrazine (gas phase, no zero-point energy; relative to separate molecules; closed-shell steps only; lowest routes found; from a machine-learned potential, ±0.5 kcal/mol)

R = dihydroxyboryl: NN.OB(O)C1CO1 → NNCC(O)B(O)O

| R | barrier (kcal/mol) | reaction energy (kcal/mol) |
|---|---|---|
| fluoro | 37.9 | -40.0 |
| methoxy | 40.5 | -37.4 |
| dihydroxyboryl | 57.2 | -25.4 |
| cyclobutyl | 50.9 | -32.0 |
| 2-oxopropyl | 45.2 | -34.9 |
| fluoromethyl | 46.3 | -35.9 |